Computed reactions and their energies (gas phase, electronic energies; relative to separate molecules; products apart, ions in contact; closed-shell steps only; from a machine-learned potential)

CC1(C=S)CO1.CP1CBNS1
  CP1CB([O+]2CC2(C)C[S-])NS1   reaction energy -4.5 ± 0.8 kcal/mol


C=C1C[C@@](C)(CC)[C@H](C)N=N1
  CCC1(C)CC(C)=NN=C1C   reaction energy -14.5 ± 0.8 kcal/mol
  C=C1CC(C)(CC)/[N+](=C\C)[N-]1   reaction energy 11.6 ± 0.8 kcal/mol
  CC[C@]1(C)CC(C)=NN2C[C@H]21   reaction energy 6.5 ± 0.8 kcal/mol


CC(O)/C=C\N
  C/C=C/C=N.O   reaction energy 9.1 ± 0.4 kcal/mol


CC(O)(Br)CO.O=C=C[SiH3]
  CC(Br)(CO)O[SiH2]C=C=O.[H][H]   reaction energy -15.7 ± 0.7 kcal/mol
  CC(O)(Br)CO/C(O)=C/[SiH3]   reaction energy -6.0 ± 0.7 kcal/mol
  CC(O)(Br)COC(=O)C[SiH3]   reaction energy -29.0 ± 0.7 kcal/mol


C#N.COP(=O)(OC)OCC=O
  COP12(OC)OC=NC(CO1)O2   reaction energy -1.0 ± 0.9 kcal/mol
  COP(=NC=O)(OC)OCC=O   reaction energy 7.3 ± 0.8 kcal/mol
  COP(=O)(OCC=N)OCC=O   reaction energy -7.1 ± 0.8 kcal/mol


BrC1=CCSS1.CC1=CC2CN12
  C[C@@H]1[C@@H]([C@]2(Br)C=CSS2)[C@@H]2CN12   reaction energy -39.5 ± 0.8 kcal/mol
  C[C@@H]1[C@@H]([C@@]2(Br)C=CSS2)[C@H]2CN12   reaction energy -39.8 ± 0.8 kcal/mol


C=C(CO)NC.OCC1=CB1
  C=C(BOCC(=C)NC)CO   reaction energy -63.9 ± 0.8 kcal/mol
  C/N=C(\C)CO.OCC1=CB1   reaction energy -6.2 ± 0.8 kcal/mol
  CN[C@@](C)(CO)[C@H]1B/C1=C\O   reaction energy -5.4 ± 0.8 kcal/mol
  C/N=C(/CO)CC1(CO)BC1   reaction energy -6.0 ± 0.8 kcal/mol


CC(CC[N+](=O)[O-])O[N+](=O)[O-]
  CC(=O)CC[N+](=O)[O-].O=NO   reaction energy -23.1 ± 0.8 kcal/mol
  C=CC(C)O[N+](=O)[O-].O=NO   reaction energy 20.0 ± 0.8 kcal/mol
  CC(=O)CC[N+](=O)O.O=N[O-]   reaction energy 15.7 ± 2.1 kcal/mol
  CC(CCON=O)O[N+](=O)[O-]   reaction energy 2.0 ± 0.8 kcal/mol